Calculated relative energies of isomers, kcal/mol (gas phase, no zero-point energy; best shapes found; ±0.6 kcal/mol)

| isomer | energy |
|---|---|
| CC(O)COS(C)(=O)=O | 0.0 |
| CC1COS(C)(=O)(O)O1 | 43.9 |
| C=S(=O)(O)OCC(C)O | 48.8 |